[R]CC=C=O with methaniminium (hydrogen transfer between molecules): calculated barriers for 6 substituents R (gas phase, electronic energies; relative to the pair in contact; products in contact; lowest routes found; machine-learned potential)

R = benzyl: C=[NH2+].O=C=CCCc1ccccc1 → C=N.[O+]#CCCCc1ccccc1

| R | barrier (kJ/mol) | reaction energy (kJ/mol) |
|---|---|---|
| benzyl | 20 ± 4 | 3 ± 4 |
| 2-hydroxyethyl | 31 ± 3 | 13 ± 3 |
| tert-butyl | 20 ± 3 | 1 ± 3 |
| methylthio | 47 ± 2 | 35 ± 2 |
| H | 22 ± 2 | 8 ± 2 |
| 4-fluorophenyl | 20 ± 4 | -2 ± 4 |